Calculated reaction energies (gas phase, no zero-point energy; reactants and products apart; closed-shell steps only; machine-learned potential)

# CNCC#CC1COC1

| product | reaction energy (kcal/mol) | kind |
|---|---|---|
| C=C=CC1COC1.C=N | 16.4 ± 0.6 |  |
| C[NH2+]CC#C[C-]1COC1 | 55.4 ± 0.6 | [1,5] hydrogen shift |
| C=CC#CCNC.C=O | 7.1 ± 0.6 | retro-[2+2] cycloaddition |
| C#CC1COC1.C=NC | 21.5 ± 0.6 |  |
| C=C(C#CCNC)CO | -12.5 ± 0.6 |  |

# C[C@]12CO[C@H](C=C[SiH2]1)C2

| product | reaction energy (kcal/mol) | kind |
|---|---|---|
| CC1(C=O)CC=CC[SiH2]1 | -5.1 ± 0.6 |  |
| C[C@]12CC=C[C@H](OC1)[SiH2]2 | 9.0 ± 0.6 | [1,3] shift of a group |
| CC1(CO)CC=CC=[SiH]1 | 24.0 ± 0.6 |  |
| C#C[C@@H]1C[C@](C)([SiH3])CO1 | 39.8 ± 0.6 |  |

# C/C=C(/O)CF.CC12CN3[BH-]1[NH+]32

| product | reaction energy (kcal/mol) | kind |
|---|---|---|
| CCC(O)(CF)[N+]12[BH-]3N1CC32C | -29.2 ± 0.8 | addition |

# NCC(=O)C(=O)CCc1ccccc1

| product | reaction energy (kcal/mol) | kind |
|---|---|---|
| CNC(=O)C(=O)CCc1ccccc1 | -16.5 ± 1.0 |  |

# O=C1CP(CN=S)C1=O

| product | reaction energy (kcal/mol) | kind |
|---|---|---|
| C=NS.O=C1C=PC1=O | 6.3 ± 2.1 |  |
| O=C1CP2CN=S3OC123 | 6.2 ± 2.1 |  |
| O=C1C(=O)P2CNSC12 | -31.1 ± 2.1 |  |
| O=C=C(O)C/P=C/N=S | 23.6 ± 2.1 |  |
| O=C1CP(=CN=[SH+])=C1[O-] | -13.4 ± 2.1 | [1,3] hydrogen shift |

# N=COC(=O)CC#CO

| product | reaction energy (kcal/mol) | kind |
|---|---|---|
| C#N.O=C(O)CC#CO | 2.7 ± 0.6 | loss of hydrogen cyanide |
| N=COC(=O)CC=C=O | -31.1 ± 0.6 |  |

# CC1=CC1C(=O)C#N

| product | reaction energy (kcal/mol) | kind |
|---|---|---|
| C=C=C/C=C(\O)C#N | -9.8 ± 0.6 |  |
| Cc1ccc([O-])c#[n+]1 | -0.5 ± 0.6 | [1,4] shift of a group |
| CC1=CC1N=C=C=O | 46.5 ± 0.6 | [3,3] sigmatropic shift |
| C=C1[C@H]2C(=N)C(=O)[C@@H]12 | 7.1 ± 0.6 |  |
| C=C=CCC(=O)C#N | -9.8 ± 0.6 |  |
| CC1=CC/1=C(/O)C#N | 12.6 ± 0.6 | [1,3] hydrogen shift |
| C=C1C=C1.N#CC=O | 45.3 ± 0.6 |  |

# CC(N)(O)NCO

| product | reaction energy (kcal/mol) | kind |
|---|---|---|
| CC(=O)NCO.N | -5.8 ± 0.5 | loss of ammonia |
| C/C(N)=N/CO.O | 7.0 ± 0.5 | loss of water |
| CC(=N)NCO.O | 4.2 ± 0.5 | loss of water |
| C/C(N)=N\CO.O | 9.4 ± 0.5 | loss of water |
| C=NC(C)(N)O.O | 13.6 ± 0.5 | loss of water |

# OC(Br)=C=S

| product | reaction energy (kcal/mol) | kind |
|---|---|---|
| [OH+]=C=C([S-])Br | 25.7 ± 0.3 | [1,2] shift of a group |
| [O-]C(Br)=C=[SH+] | 12.8 ± 0.4 | [1,4] hydrogen shift |
| Br.O=C=C=S | 19.8 ± 2.0 | loss of hydrogen bromide |
| O=C(Br)C=S | -23.9 ± 0.3 | [1,3] hydrogen shift |
| OC#CSBr | 10.6 ± 0.3 | [1,3] shift of a group |
| OSC#CBr | 21.1 ± 0.4 | [1,3] shift of a group |

# C#CCCC(=O)C(=O)CCO

| product | reaction energy (kcal/mol) | kind |
|---|---|---|
| C#CCCC(=O)C(=C)O.C=O | 24.1 ± 0.4 | loss of formaldehyde |
| O=C1CC=C=CC1(O)CCO | 13.3 ± 0.4 |  |
| C#CCCC(=O)/C(O)=C\CO | 9.1 ± 0.4 | [1,3] hydrogen shift |
| C#CC/C=C(\O)C(=O)CCO | 1.8 ± 0.4 | [1,3] hydrogen shift |
| C#CCC=C=O.O=CCCO | 32.1 ± 0.5 |  |
| C=C1CC1C(=O)C(=O)CCO | 3.2 ± 0.5 |  |
| C#CCCC(=O)C(C)=O.C=O | 19.5 ± 0.4 | loss of formaldehyde |

# COC(=O)CC(=O)C(=O)CC(F)(F)F

| product | reaction energy (kcal/mol) | kind |
|---|---|---|
| COC1(O)CC(=O)/C(=C/C(F)(F)F)O1 | 16.1 ± 1.0 |  |
| CO/C(O)=C\C(=O)C(=O)CC(F)(F)F | 19.8 ± 1.0 | [1,3] hydrogen shift |
| COC(=O)/C=C(/O)C(=O)CC(F)(F)F | 8.1 ± 1.0 | [1,3] hydrogen shift |
| COC(=O)CC(=O)/C(O)=C/C(F)(F)F | 6.4 ± 1.0 | [1,3] hydrogen shift |

# Cc1nc(=N)n(O)[nH]1.O=CSC1=NC1

| product | reaction energy (kcal/mol) | kind |
|---|---|---|
| CC1=NC(N)(N2C=C2SC=O)N(O)N1 | 16.9 ± 1.0 | addition |
| C/N=C(/SC=O)n1c(C)nc(=N)n1O | -38.8 ± 1.0 |  |